Easiest reactions found, calculated (gas phase, electronic energies; ±1.9 kJ/mol)

reactant: C=C[C@@H]1C=C[C@@H](C2CC2)C=C1
product: C[C@@H]1[C@@H]2C=C(C3CC3)C=C[C@H]12
barrier: 166 kJ/mol
reaction energy: -12 kJ/mol

reactant: C=C[C@@H]1C=C[C@@H](C2CC2)C=C1
product: C=CC1=C[C@H]2[C@@H](C1)[C@@H]2C1CC1
barrier: 284 kJ/mol
reaction energy: +20 kJ/mol